Addition: 10 computed examples (gas phase, electronic energies; relative to separate molecules; closed-shell steps only; machine-learned potential)

(barrier; kJ/mol)
C=CC(S)(S)Br.PC1C=CC1 | C[C@H]([C@@H]1C=C[C@@H]1P)C(S)(S)Br | 199 ± 4
C=NCC1CN1.CC(F)C#N | C[C@H](F)C(=N)C/N=C/[C@@H]1CN1 | 149 ± 3
C=CC(S)(S)Br.PC1C=CC1 | PC1=CC(CCC(S)(S)Br)C1 | 135 ± 3
C=C1C[C@H]2C[C@@H]12.NPCSC=O | O=CSCPNC[C@@H]1C[C@H]2C[C@H]21 | 289 ± 4
FC1=CCCO1.S=C1NC1=S | F[C@H]1OCC[C@@H]1SC1=NC1=S | 137 ± 3
C=C=NCS.CC1=NC(=O)S1 | C=C(/N=C/S)N1C(=O)SC1C | 105 ± 3
C#COC(C)Cl.CC(=O)CC#N | C=C(O/C(C)=C/C#N)OC(C)Cl | 117 ± 4
C=C(Br)/C=N/N.N/N=C1\N=NO1 | NN(C/C(Br)=C\N=[NH2+])C1=N[N-]O1 | 132 ± 9
C/C=N\NC=N.S=NC1COC1 | C/C=N\N(C=N)SNC1COC1 | 131 ± 9
C/C=C(\C)BO.CO/C=N/S | CCC(C)(BO)S/N=C/OC | 148 ± 3